Computed reactions, easiest found (electronic energies, gas phase; products apart; ±3 kJ/mol)

reactant: O=C(O)NC(=O)NC(F)(F)F
product: N=C(O)NC(F)(F)F.O=C=O
barrier: 73 kJ/mol
reaction energy: 42 kJ/mol

reactant: O=C(O)NC(=O)NC(F)(F)F
product: N=C(O)O.O=C=NC(F)(F)F
barrier: 141 kJ/mol
reaction energy: 152 kJ/mol

reactant: O=C(O)NC(=O)NC(F)(F)F
product: O=C(O)/N=C(/O)NC(F)(F)F
barrier: 168 kJ/mol
reaction energy: 42 kJ/mol

reactant: O=C(O)NC(=O)NC(F)(F)F
product: O=C(O)N/C(O)=N\C(F)(F)F
barrier: 195 kJ/mol
reaction energy: 52 kJ/mol

reactant: O=C(O)NC(=O)NC(F)(F)F
product: N=C(NC(F)(F)F)OC(=O)O
barrier: 223 kJ/mol
reaction energy: 95 kJ/mol

reactant: Cc1ccc(NC(=O)NCN)cc1
product: C=NC(=O)Nc1ccc(C)cc1.N
barrier: 194 kJ/mol
reaction energy: 80 kJ/mol

reactant: Cc1ccc(NC(=O)NCN)cc1
product: Cc1ccc(/N=C(\[O-])[NH2+]CN)cc1
barrier: 195 kJ/mol
reaction energy: 122 kJ/mol

reactant: O=C(NC1CO1)NC(F)(F)F
product: O/C(=N/C(F)(F)F)NC1CO1
barrier: 176 kJ/mol
reaction energy: 39 kJ/mol

reactant: O=C(NC1CO1)NC(F)(F)F
product: O=C(/N=C/CO)NC(F)(F)F
barrier: 185 kJ/mol
reaction energy: -41 kJ/mol

reactant: O=C(NC1CO1)NC(F)(F)F
product: O=CCNC(=O)NC(F)(F)F
barrier: 223 kJ/mol
reaction energy: -84 kJ/mol

reactant: O=C(NC1CO1)NC(F)(F)F
product: NC(F)(F)F.O=C=NC1CO1
barrier: 224 kJ/mol
reaction energy: 76 kJ/mol

reactant: O=C(NC1CO1)NC(F)(F)F
product: F.O=C(N=C(F)F)NC1CO1
barrier: 259 kJ/mol
reaction energy: 105 kJ/mol

reactant: NC(=O)Nc1ccc(Cl)cc1
product: N/C(O)=N\c1ccc(Cl)cc1
barrier: 179 kJ/mol
reaction energy: 47 kJ/mol

reactant: NC(=O)Nc1ccc(Cl)cc1
product: N.O=C=Nc1ccc(Cl)cc1
barrier: 195 kJ/mol
reaction energy: 92 kJ/mol

reactant: NC(=O)Nc1ccc(Cl)cc1
product: N=C(O)Nc1ccc(Cl)cc1
barrier: 197 kJ/mol
reaction energy: 61 kJ/mol

reactant: NC(=O)Nc1ccc(Cl)cc1
product: N=C=O.Nc1ccc(Cl)cc1
barrier: 216 kJ/mol
reaction energy: 83 kJ/mol

reactant: NC(=O)Nc1ccc(Cl)cc1
product: N=C([O-])/[NH+]=C1/C=CC(Cl)=CC1
barrier: 244 kJ/mol
reaction energy: 227 kJ/mol

reactant: NC(=O)Nc1ccc(Cl)cc1
product: NC(=O)/N=C1\C=CC(Cl)=CC1
barrier: 332 kJ/mol
reaction energy: 123 kJ/mol

reactant: NC(=O)Nc1ccc(Cl)cc1
product: O=C1NC2=CC=C(Cl)CC2N1
barrier: 402 kJ/mol
reaction energy: 67 kJ/mol